Calculated start, saddle point and product (gas phase, no zero-point energy; from a machine-learned potential, ±2 kJ/mol)

B/C=C1/[C@@H](N)[C@H]1NN → [BH2-]=CC(/C=[NH+]/N)=C\N (ring opening)

Reactant (Å):
B -1.3 1.5 -2.2
C -0.9 1.7 -0.7
C 0.0 1.0 -0.1
C 0.7 0.5 1.1
N -0.1 -0.1 2.1
C 0.9 -0.2 -0.3
N 0.3 -1.5 -0.5
N 1.0 -2.5 0.2
H -2.2 2.2 -2.7
H -0.7 0.7 -2.8
H -1.4 2.5 -0.0
H 1.6 1.1 1.4
H -0.7 0.5 2.5
H 0.5 -0.5 2.9
H 1.9 -0.1 -0.7
H -0.7 -1.4 -0.2
H 0.8 -3.4 -0.2
H 0.6 -2.6 1.2

Transition state (Å), 19 kJ/mol above it:
B -1.5 1.2 -1.8
C -0.9 1.5 -0.4
C 0.3 1.0 -0.1
C 0.8 0.7 1.2
N 0.0 0.4 2.3
C 1.0 -0.2 -0.3
N 0.4 -1.4 -0.8
N 1.0 -2.6 -0.3
H -2.6 1.7 -2.1
H -1.0 0.4 -2.6
H -1.4 2.1 0.3
H 1.9 0.9 1.4
H -0.9 0.9 2.3
H 0.5 0.6 3.2
H 2.1 -0.2 -0.4
H -0.6 -1.3 -0.7
H 0.8 -3.3 -0.9
H 0.5 -2.8 0.6

Product (Å), at -82 kJ/mol:
B -2.0 0.3 -1.0
C -1.2 0.7 0.2
C 0.1 0.4 0.6
C 0.9 1.1 1.5
N 0.4 2.1 2.2
C 0.9 -0.7 0.0
N 0.5 -1.5 -0.9
N 1.3 -2.5 -1.4
H -3.1 0.7 -1.1
H -1.6 -0.4 -1.9
H -1.7 1.3 0.9
H 1.8 0.8 1.8
H -0.5 2.5 1.9
H 0.9 2.7 2.8
H 1.9 -0.9 0.4
H -0.4 -1.3 -1.3
H 1.4 -2.4 -2.4
H 0.8 -3.4 -1.3

Changing bonds at start, saddle and product (Å; atoms numbered as listed): C4–C6 1.55, 1.77, 2.30